[R]CCl with cyclopentadiene (addition): computed barriers for 6 substituents R (gas phase, no zero-point energy; relative to separate molecules; closed-shell steps only; lowest routes found; from a machine-learned potential)

R = formyl: C1=CCC=C1.O=CCCl → O=C[C@H](Cl)[C@H]1C=CCC1

| R | barrier (eV) | reaction energy (eV) |
|---|---|---|
| fluoromethyl | 2.20 ± 0.03 | -0.91 ± 0.03 |
| acetoxy | 2.27 ± 0.03 | -1.02 ± 0.03 |
| chloro | 2.27 ± 0.02 | -1.01 ± 0.02 |
| methylthio | 2.04 ± 0.09 | -0.94 ± 0.03 |
| formyl | 1.65 ± 0.03 | -0.96 ± 0.03 |
| H | 2.44 ± 0.02 | -0.90 ± 0.02 |